Calculated reactions (gas phase, electronic energies; reactants and products apart; from a machine-learned potential)

CCC(O[CH3:2])=[C:1]=C(Br)CC#N>>CC[C-]([O+]=[CH2:2])/[CH:1]=C(\Br)CC#N
broken C2–H3; formed C1–H3
ΔE = 122 ± 9 kJ/mol, activation energy 182 ± 3 kJ/mol

CC[C:1](=C=[C:2](Br)CC#N)[O:3][CH3:4]>>CC[C:1]#C[CH:2](Br)CC#N.[O:3]=[CH2:4]
broken C1–O3, C4–H5; formed C2–H5
ΔE = 60 ± 3 kJ/mol, activation energy 230 ± 3 kJ/mol

CC[C:1](OC)=[C:2]=C(Br)C[C:3]#[N:4]>>CC[C:1]1(OC)[C:2]2=C(Br)C[C:3]2=[N:4]1
formed C1–N4, C2–C3
ΔE = 260 ± 3 kJ/mol, activation energy 381 ± 3 kJ/mol

C[C:1]1(N=S)C[S:2]1.C[C@@H:3]1[C:4]2=C(F)[C@H:5]12>>C/[C:1](C/[S+:2]=[CH:5]/C(F)=[C:4]=[CH:3]C)=N/[S-]
broken C1–S2, C3–C5, C4–C5; formed S2–C5
ΔE = -239 ± 9 kJ/mol, activation energy 187 ± 9 kJ/mol